Loss of formaldehyde: 13 computed examples (gas phase, no zero-point energy; products apart; closed-shell steps only)

(barrier, reaction energy; kcal/mol)
C[C@]12N[C@H]1OCO2>>C=O.CC(=N)C=O  36.0 ± 0.5  -0.2 ± 0.5
C=N/C=C(/Cl)C(=C)SCO>>C=N/C=C(/Cl)C(C)=S.C=O  40.0 ± 0.7  19.4 ± 0.7
COC1C=C1C>>C=O.CC1=CC1  46.1 ± 0.2  14.5 ± 0.2
CC(O)SCN(CO)CO>>C=O.CC(O)SCNCO  46.3 ± 0.7  22.7 ± 0.7
O=C(O)C(Cl)CO>>C=O.OC(O)=CCl  47.9 ± 0.5  47.8 ± 0.5
C[SiH2]N(CO)C(=C=NN)C=O>>C=O.C[SiH2]/N=C(C=O)\C=N\N  52.5 ± 0.8  7.3 ± 0.8
[C-]#[N+]CO>>C#N.C=O  52.9 ± 0.3  1.9 ± 0.3
COC1C=NCC1>>C1=CNCC1.C=O  56.3 ± 0.5  15.7 ± 0.5
C/C=C(/NC)C(C)OC>>C/C=C(\CC)NC.C=O  59.3 ± 0.6  12.8 ± 0.6
[C-]#[N+]CS(C)=O>>C=O.CSC#N  65.0 ± 0.4  -15.5 ± 0.4
O=C(O)C(Cl)CO>>C=O.O=C(O)CCl  97.7 ± 0.5  22.6 ± 0.5
CC(CN)C(=O)CO>>C=O.CC(C=O)CN  107.9 ± 0.6  26.3 ± 0.6
COc1ccc(C(C)Cl)cc1>>C=O.CC(Cl)c1ccccc1  108.1 ± 0.8  13.2 ± 0.8